[R]CN=C=O with methanol (addition): calculated barriers for 7 substituents R (electronic energies, gas phase; relative to separate molecules; lowest routes found; machine-learned potential, ±0.6 kcal/mol)

R = cyclobutyl: CO.O=C=NCC1CCC1 → COC(=O)NCC1CCC1

barrier relative to R = H, reaction energy (kcal/mol)
R = trifluoromethyl, -2.5, -28.6
R = cyanomethyl, -1.3, -29.1
R = silyl, -0.2, -26.3
R = H, 0.0, -26.4
R = cyclobutyl, 0.2, -26.8
R = carboxymethyl, 1.4, -28.3
R = fluoromethyl, 1.7, -27.6
(R = H: 29.5 kcal/mol)